Calculated reaction energies (electronic energies, gas phase; relative to separate molecules; products apart, ions in contact; ±3 kJ/mol)

reactant: CO/C(N)=N/N.F[C@@]1(Cl)N[C@@H]1P
product: CO/C(N)=[NH+]/N.FC1=NC1P.[Cl-]
reaction energy: +24 kJ/mol

* * *

reactant: CCC(=O)SC(C)(O)CC
product: CCC(C)=O.CCC(O)=S
reaction energy: +65 kJ/mol

reactant: CCC(=O)SC(C)(O)CC
product: CCC(=O)S.CCC(C)=O
reaction energy: +54 kJ/mol

reactant: CCC(=O)SC(C)(O)CC
product: CCC(=O)O.CCC(C)=S
reaction energy: +40 kJ/mol

reactant: CCC(=O)SC(C)(O)CC
product: CC.CCC(C)=O.O=C=S
reaction energy: +28 kJ/mol

reactant: CCC(=O)SC(C)(O)CC
product: C/C=C(/C)SC(=O)CC.O
reaction energy: +68 kJ/mol

reactant: CCC(=O)SC(C)(O)CC
product: C/C=C(\C)SC(=O)CC.O
reaction energy: +70 kJ/mol

* * *

reactant: C=NC(C)(C)CC(N)COC
product: COCC1CC(C)(C)NCN1
reaction energy: -66 kJ/mol

reactant: C=NC(C)(C)CC(N)COC
product: C#N.COCC(N)CC(C)C
reaction energy: +16 kJ/mol

reactant: C=NC(C)(C)CC(N)COC
product: C=NC(C)(C)C/C=C/OC.N
reaction energy: +51 kJ/mol

* * *

reactant: N[C@@H]1C(Br)=C[C@@H]2C[C@@H]21
product: N[C@H]1[C@H]2CC=C[C@]21Br
reaction energy: +4 kJ/mol

reactant: N[C@@H]1C(Br)=C[C@@H]2C[C@@H]21
product: NC1=C(Br)C=CCC1
reaction energy: -83 kJ/mol

reactant: N[C@@H]1C(Br)=C[C@@H]2C[C@@H]21
product: N[C@H]1C=CC=C[C@@H]1Br
reaction energy: -55 kJ/mol

reactant: N[C@@H]1C(Br)=C[C@@H]2C[C@@H]21
product: C=C1C=C[C@@H](Br)[C@H]1N
reaction energy: -50 kJ/mol

reactant: N[C@@H]1C(Br)=C[C@@H]2C[C@@H]21
product: Br[C@@]12C[C@@H]3C[C@@H]3[C@@H]1N2
reaction energy: +55 kJ/mol

* * *

reactant: Cn1[nH]n(F)[nH]s1
product: CN1NN=NS1.F
reaction energy: -194 kJ/mol

* * *

reactant: C#CC(C)NC.C=C(O)C(=C)Br
product: CNC(C)C1=CCC(O)=C(Br)C1
reaction energy: -280 kJ/mol

reactant: C#CC(C)NC.C=C(O)C(=C)Br
product: C=C(Br)C(=C)OC(=C)C(C)NC
reaction energy: -128 kJ/mol

reactant: C#CC(C)NC.C=C(O)C(=C)Br
product: C#CC(C)NC.C=C(Br)C(C)=O
reaction energy: -42 kJ/mol